Easiest reactions found, calculated (gas phase, electronic energies; reactants and products apart; closed-shell steps only; machine-learned potential)

reaction, barrier, reaction energy (eV)
N=C1OC(N)=C1CF>>N=C=C(CF)C(N)=O,0.19 ± 0.02,-0.89 ± 0.02
NC1=CCNC(F)=N1>>C=C/C(N)=N\C(=N)F,1.29 ± 0.02,+0.33 ± 0.02
NC1=CCNC(F)=N1>>NC1=NC(F)=NCC1,1.96 ± 0.02,-0.40 ± 0.02
NC1=CCNC(F)=N1>>N=C1CCNC(F)=N1,2.51 ± 0.02,-0.27 ± 0.02
NC1=CCNC(F)=N1>>NC1=NC(F)NC=C1,2.52 ± 0.02,-0.35 ± 0.02
NC1=CCNC(F)=N1>>F.NC1=CCN=C=N1,3.13 ± 0.02,+2.40 ± 0.02
OC1(P)C=C1S>>O/C(P)=C\[C]S,1.07 ± 0.02,-0.01 ± 0.02
OC1(P)C=C1S>>C=C(S)C(=O)P,1.39 ± 0.02,-1.66 ± 0.02
OC1(P)C=C1S>>O.PC1=CC1=S,1.58 ± 0.02,0.00 ± 0.02
OC1(P)C=C1S>>OC(P)C=C=S,2.23 ± 0.02,-0.99 ± 0.02
OC1(P)C=C1S>>OC1(S)C=C1P,2.28 ± 0.02,-0.07 ± 0.02
OC1(P)C=C1S>>OC1C(P)=C1S,2.30 ± 0.02,-0.24 ± 0.02
C=C1SN1OC.C[C-]1[S+]2OC12F>>C=C1SO[C@@]1(F)[C@]1(C)SN1OC,1.56 ± 0.04,-1.69 ± 0.04
CC1(C)CCNCC1NN>>CC1(C)C=CNCC1.NN,3.40 ± 0.03,+0.58 ± 0.03
CC1(C)CCNCC1NN>>C=NCCC(C)(C)CNN,4.99 ± 0.03,+0.77 ± 0.03
CC1(C)CCNCC1NN>>C=NCC(NN)C(C)(C)C,5.01 ± 0.03,+0.72 ± 0.03
C/C(O)=C(\S)CC(C)Cl>>C=CC/C(S)=C(/C)O.Cl,2.44 ± 0.03,+0.95 ± 0.03
C/C(O)=C(\S)CC(C)Cl>>CC(=O)[C@@H](S)C[C@@H](C)Cl,2.62 ± 0.03,-0.34 ± 0.03
C/C(O)=C(\S)CC(C)Cl>>CC(=O)/C(S)=C\C(C)Cl.[H][H],2.74 ± 0.03,+1.22 ± 0.03
C/C(O)=C(\S)CC(C)Cl>>C=C(S)C(C)=O.CCCl,2.88 ± 0.03,+0.57 ± 0.03
C=C(N)C(=C)C(C)CO>>C=C1[C@@H](C)CO[C@@]1(C)N,1.77 ± 0.03,-0.58 ± 0.03
C=C(N)C(=C)C(C)CO>>C=C(N)/C(C)=C/C.C=O,1.84 ± 0.03,+0.74 ± 0.03
C=C(N)C(=C)C(C)CO>>C=C(N)[C@@]1(C)OC[C@@H]1C,2.71 ± 0.03,+0.17 ± 0.03
C=C(N)C(=C)C(C)CO>>C=C(C(C)=N)C(C)CO,2.80 ± 0.03,-0.27 ± 0.03
C=C(N)C(=C)C(C)CO>>C[C@@H](CO)[C@@]1(C)CC1=N,2.90 ± 0.09,+0.75 ± 0.03
C=C(N)C(=C)C(C)CO>>C=C(C)C(=C)C(=C)N.O,3.04 ± 0.03,+0.39 ± 0.03
C=C(N)C(=C)C(C)CO>>C=C(N)[C@@H]1COC[C@@H]1C,3.17 ± 0.03,-0.27 ± 0.03
C=C(N)C(=C)C(C)CO>>C=C1[C@@H](C)COC[C@@H]1N,3.29 ± 0.03,-0.27 ± 0.03
C=C1OC=C(O)C1(C)/C=N\S>>C[C@@]12OC=C(O)[C@]1(C)C=NS2,1.48 ± 0.03,-1.10 ± 0.03
C=C1OC=C(O)C1(C)/C=N\S>>C[C@]1(/C=N\S)C(=O)[C@H]2O[C@]21C,3.51 ± 0.04,+0.56 ± 0.03
C=C1OC=C(O)C1(C)/C=N\S>>C=C(OC=C=O)C(C)/C=N\S,3.88 ± 0.03,+0.78 ± 0.03